Easiest reactions found, calculated (electronic energies, gas phase; products apart; closed-shell steps only; ±3 kJ/mol)

From CN1CC=NC1
1. C=NC/C=N/C; barrier 245 kJ/mol   ΔE = 47 kJ/mol
2. Cn1ccnc1.[H][H]; barrier 255 kJ/mol   ΔE = 14 kJ/mol
3. C=NCCN=C; barrier 347 kJ/mol   ΔE = 55 kJ/mol

* * *

From NCC(Cl)CCC(N)=O
1. N=C(O)CCC(Cl)CN; barrier 195 kJ/mol   ΔE = 57 kJ/mol
2. Cl.NC/C=C/CC(N)=O; barrier 216 kJ/mol   ΔE = 94 kJ/mol
3. Cl.NC/C=C\CC(N)=O; barrier 237 kJ/mol   ΔE = 83 kJ/mol
4. NCC(Cl)C/C=C(/N)O; barrier 290 kJ/mol   ΔE = 96 kJ/mol
5. N.NCC(Cl)CC=C=O; barrier 322 kJ/mol   ΔE = 166 kJ/mol
6. CCC(Cl)CN.N=C=O; barrier 364 kJ/mol   ΔE = 71 kJ/mol
7. C=N.NC(=O)CCCCl; barrier 445 kJ/mol   ΔE = 103 kJ/mol

* * *

From COC(=O)C[NH2+][BH2-]O
1. COC(O)CNBO; barrier 156 kJ/mol   ΔE = -71 kJ/mol
2. COC1(O)C[NH2+][BH2-]O1; barrier 169 kJ/mol   ΔE = 29 kJ/mol
3. CO.O=C1C[NH2+][BH2-]O1; barrier 207 kJ/mol   ΔE = 49 kJ/mol
4. C=O.O=CC[NH2+][BH2-]O; barrier 337 kJ/mol   ΔE = 149 kJ/mol